Computed reactions, easiest found (gas phase, no zero-point energy; products apart; ±1.4 kJ/mol)

Start: CC1=C(OCO)OC1
  C=O.CC1COC1=O   ΔE = -74 kJ/mol, barrier 98 kJ/mol
  C=C(C)C(=O)OCO   ΔE = -189 kJ/mol, barrier 99 kJ/mol
  C=O.CC1=C(O)OC1   ΔE = 62 kJ/mol, barrier 213 kJ/mol